Calculated reactions, lowest barriers found (electronic energies, gas phase; reactants and products apart; closed-shell steps only; machine-learned potential)

{"reactant": "C[C@@]1(Cl)C[C@@H]2C[C@@]21N", "reactions_kj_mol": [{"product": "C[C@@]12C[C@@H]1C[C@]2(N)Cl", "barrier": 113, "reaction_energy": -8, "error": 2}, {"product": "C=CC/C(N)=C(\\C)Cl", "barrier": 184, "reaction_energy": -46, "error": 2}, {"product": "CC1(Cl)CCCC1=N", "barrier": 274, "reaction_energy": -129, "error": 9}, {"product": "C[C@@]1(Cl)C[C@@H]2C[C-]2[NH2+]1", "barrier": 325, "reaction_energy": 214, "error": 9, "type": "[1,2] shift of a group"}, {"product": "C[C@@H](Cl)C[C@@H]1CC1=N", "barrier": 407, "reaction_energy": 30, "error": 2}]}


{"reactant": "C=CC(C=[NH2+])C(C)(C)C", "reactions_kj_mol": [{"product": "C=C[CH+]C(N)C(C)(C)C", "barrier": 150, "reaction_energy": 142, "error": 3, "type": "[1,2] shift of a group"}]}


{"reactant": "C=NC(C)(C)/B=C/C#N", "reactions_kj_mol": [{"product": "C#[N+]C(C)(C)/[BH-]=C/C#N", "barrier": 139, "reaction_energy": 69, "error": 3, "type": "[1,4] hydrogen shift"}, {"product": "C=[NH+]C(C)(C)[B-]#CC#N", "barrier": 163, "reaction_energy": 123, "error": 3, "type": "[1,4] hydrogen shift"}, {"product": "C=NC(C)(C)B=C=C=N", "barrier": 310, "reaction_energy": 41, "error": 3}, {"product": "[CH]NC(C)(C)/B=C/C#N", "barrier": 345, "reaction_energy": 159, "error": 3, "type": "[1,2] hydrogen shift"}]}


{"reactant": "C=CCN(O)C(O)F", "reactions_kj_mol": [{"product": "C=CC/[N+]([O-])=C/O.F", "barrier": 106, "reaction_energy": 48, "error": 2, "type": "loss of hydrogen fluoride"}, {"product": "C=CCN(O)C=O.F", "barrier": 137, "reaction_energy": 6, "error": 2, "type": "loss of hydrogen fluoride"}, {"product": "C[C@@H]1CN(O)[C@H](F)O1", "barrier": 243, "reaction_energy": -46, "error": 2}, {"product": "C=CC.O/N=C(/O)F", "barrier": 266, "reaction_energy": 53, "error": 3, "type": "loss of propene"}, {"product": "C=CC/N=C(\\O)F.O", "barrier": 310, "reaction_energy": -108, "error": 2, "type": "loss of water"}, {"product": "ON1CCCOC1F", "barrier": 313, "reaction_energy": -37, "error": 2}]}


{"reactant": "C=C(O)/C=C(\\O)C(=O)S", "reactions_kj_mol": [{"product": "C/C(O)=C\\C(=O)C(=O)S", "barrier": 93, "reaction_energy": -35, "error": 3, "type": "[1,5] hydrogen shift"}, {"product": "C=C(O)/C=C(\\O)C(O)=S", "barrier": 138, "reaction_energy": 11, "error": 3, "type": "[1,3] hydrogen shift"}, {"product": "C=C(O)CC(=O)C(O)=S", "barrier": 178, "reaction_energy": 6, "error": 3}, {"product": "C=C(O)CC1(O)SC1=O", "barrier": 202, "reaction_energy": 58, "error": 3}, {"product": "C=C(O)C=C=O.S.[C-]#[O+]", "barrier": 219, "reaction_energy": 122, "error": 3}, {"product": "CC(=O)/C=C(\\O)C(=O)S", "barrier": 226, "reaction_energy": -64, "error": 3, "type": "[1,3] hydrogen shift"}]}


{"reactant": "NCC(F)C(=O)NN", "reactions_kj_mol": [{"product": "N/N=C(\\[O-])C(F)C[NH3+]", "barrier": 159, "reaction_energy": 147, "error": 3, "type": "[1,5] hydrogen shift"}, {"product": "C=N.NN/C(O)=C\\F", "barrier": 247, "reaction_energy": 233, "error": 2}, {"product": "F.N/C=C/C(=O)NN", "barrier": 260, "reaction_energy": 19, "error": 2, "type": "loss of hydrogen fluoride"}, {"product": "NC/C(F)=C(\\O)NN", "barrier": 295, "reaction_energy": 109, "error": 2, "type": "[1,3] hydrogen shift"}, {"product": "C=N.NNC(=O)CF", "barrier": 448, "reaction_energy": 108, "error": 3}]}


{"reactant": "CC(=O)CN(C=O)CCc1ccccc1", "reactions_kj_mol": [{"product": "CC(=O)CN1CC=C2C=CC=CC2OC1", "barrier": 384, "reaction_energy": 210, "error": 4}]}


{"reactant": "C=NC1=C(F)C1.CN(O)C1=CNO1", "reactions_kj_mol": [{"product": "C=N[C@@]1([C@@]2(N(C)O)C=NO2)C[C@H]1F", "barrier": 85, "reaction_energy": -279, "error": 4, "type": "addition"}]}